Isomers, calculated energies in kJ/mol (electronic energies, gas phase; best shapes found)

CC(CC(F)(F)F)S(=O)Br < CS(=O)C(Br)CC(F)(F)F < C[S+](O)[C-](Br)CC(F)(F)F < [CH2-][S+](O)C(Br)CC(F)(F)F < C[S+]([CH-]CC(F)(F)F)OBr
0, 56 ± 3, 159 ± 3, 183 ± 3, 280 ± 3

C=C=Nc1cc[nH]c1C < C=C=NC1=CCN=C1C < C=C=NC1=C(C)N=CC1 < CC1=NC=CC12N=C2C < CC1=NCC2CC#[N+][C-]12
0, 56 ± 3, 59 ± 3, 76 ± 3, 242 ± 9

CNCC(C#N)=C(C)C < C=C(C)/C(C=N)=C/NC < C=C(C)C(=C=N)CNC < C=[NH+]C/C(=C/[NH-])C(=C)C
0, 31 ± 3, 112 ± 3, 289 ± 9

C#CC(=S)/C(S)=N/SC < C#CC(=C=NSC)SS < C=C=C(C#[N+]SC)S[S-]
0, 56 ± 3, 171 ± 9

N=C=NP=C=C=O < N#CC(=O)P=C=N < N=C1N=C(C#[O+])[P-]1 < N=C1N2C(=C=O)P12 < O=C1N[C@@]23N4P2[C@]143 < N=C=P1=NC1=C=O
0, 9 ± 2, 182 ± 9, 204 ± 2, 255 ± 2, 267 ± 2

CC(CO)N=C=S < CC1COC(S)=N1 < CC(CO)SC#N < C/C(CO)=N/C=S
0, 5 ± 2, 17 ± 2, 64 ± 2